Loss of chloride, calculated barrier (gas phase, electronic energies; relative to the pair in contact; closed-shell steps only)

(barrier; kcal/mol)
CC(Cl)Cc1ccccc1.[F-] | C/C=C/c1ccccc1.F.[Cl-] | 8.7 ± 0.8
ClCCc1ccc(Cl)cc1.[BH4-] | B.CCc1ccc(Cl)cc1.[Cl-] | 19.9 ± 0.8
C=C[O-].ClCCC1CCC1 | C=CC1CCC1.C=CO.[Cl-] | 16.0 ± 0.7
CCCl.[N-]=[N+]=[N-] | C=C.[Cl-].[N-]=[N+]=N | 28.1 ± 0.4
NCCCCl.[F-] | C=CCN.F.[Cl-] | 9.8 ± 0.4
C#CCC(C)Cl.[Br-] | Br.C#CCC=C.[Cl-] | 38.4 ± 0.5
CC(Cl)CCl.O=N[O-] | C=C(C)Cl.O=NO.[Cl-] | 23.2 ± 0.6
C=C[O-].ClCCc1ccc(Cl)cc1 | C=CO.C=Cc1ccc(Cl)cc1.[Cl-] | 15.2 ± 0.9
CC(Cl)Cc1ccccc1.[Br-] | Brc1ccccc1.C=CC.[Cl-] | 84.9 ± 0.8
C=C[O-].CC#CC(C)Cl | C=CC#CC.C=CO.[Cl-] | 14.5 ± 0.6
CC(Cl)c1ccc(F)cc1.O=N[O-] | C=Cc1ccc(F)cc1.O=NO.[Cl-] | 28.9 ± 0.9
OCCCCCl.[Br-] | Br.C=CCCO.[Cl-] | 38.5 ± 0.5
CC(C)CCCl.C[S-] | C=CC(C)C.CS.[Cl-] | 28.6 ± 0.6
CC(=O)OC(C)Cl.[OH-] | CC(=O)O.CC=O.[Cl-] | 0.8 ± 0.6
CC(Cl)Cc1ccccc1.[Br-] | Br.C=CCc1ccccc1.[Cl-] | 37.1 ± 0.8
CC(C)CCCl.[C-]#N | C#N.C=CC(C)C.[Cl-] | 22.8 ± 0.6